Calculated barriers (gas phase, no zero-point energy; relative to separate molecules; from a machine-learned potential, ±0.04 eV)

# C=C/C=C1\CS1.N#C/C=C/ON

| product | barrier (eV) |
|---|---|
| N#C[C@@H]1[C@@H](ON)CC=C[C@@]12CS2 | 0.96 |
| N#C[C@@H]1CC=C[C@@]2(CS2)[C@H]1ON | 1.05 |